Calculated start, saddle point and product (electronic energies, gas phase; ±0.6 kcal/mol)

CN1PCOCC1([SiH3])Br → CN1PCOCC1[SiH2]Br

20
reactant, positions in Å
C 0.83 -1.55 1.27
N 0.67 -0.34 0.48
P 2.15 0.32 -0.11
C 1.46 1.88 -0.79
O 0.33 1.68 -1.61
C -0.75 1.13 -0.89
C -0.50 -0.26 -0.30
Si -2.11 -0.87 0.53
Br -0.43 -1.55 -1.93
H 0.82 -2.44 0.64
H 1.78 -1.50 1.80
H 0.03 -1.63 2.01
H 2.23 -0.32 -1.37
H 1.21 2.55 0.05
H 2.22 2.36 -1.40
H -1.00 1.79 -0.05
H -1.58 1.08 -1.58
H -3.20 -0.50 -0.38
H -2.27 -0.16 1.81
H -2.07 -2.32 0.76

20
transition state, 19.2 kcal/mol above the reactant
C 1.01 -1.79 0.75
N 0.81 -0.49 0.10
P 2.12 0.67 0.37
C 1.15 2.16 -0.09
O 0.46 1.94 -1.30
C -0.64 1.07 -1.13
C -0.40 -0.15 -0.28
Si -1.96 -1.05 0.23
Br -1.93 -2.66 -1.54
H 0.43 -2.54 0.23
H 2.07 -2.05 0.70
H 0.72 -1.73 1.80
H 2.75 0.52 -0.89
H 0.47 2.41 0.73
H 1.84 2.99 -0.24
H -1.51 1.60 -0.73
H -0.89 0.70 -2.12
H -3.19 -0.36 -0.20
H -1.54 0.17 1.24
H -1.98 -2.05 1.30

20
product, -24.8 kcal/mol relative to the reactant
C 0.58 -1.02 1.87
N 0.53 -0.58 0.49
P 1.95 0.01 -0.21
C 1.53 1.82 -0.41
O 0.14 2.11 -0.30
C -0.67 1.10 -0.88
C -0.79 -0.09 0.07
Si -1.79 -1.51 -0.66
Br -0.86 -2.14 -2.57
H -0.13 -1.83 2.04
H 1.58 -1.38 2.10
H 0.33 -0.21 2.57
H 1.69 -0.33 -1.56
H 2.01 2.40 0.38
H 1.92 2.17 -1.37
H -1.66 1.55 -1.03
H -0.28 0.81 -1.85
H -3.18 -1.11 -0.96
H -1.32 0.28 0.96
H -1.78 -2.67 0.25

Bond lengths, start to saddle to product (Å; atoms in order): C7–Br9 2.08, 3.19, 3.34; Si8–H19 1.48, 1.64, 2.46; C7–H19 2.75, 1.92, 1.10; Si8–Br9 3.05, 2.39, 2.21